Computed reactions and their energies (gas phase, electronic energies; relative to separate molecules; products in contact; closed-shell steps only)

Start: C#N.N#Cc1ccc(CN)cc1

| product | reaction energy (kcal/mol) | kind |
|---|---|---|
| N#C[C@@]12C=C[C@@](CN)(C=C1)N=C2 | 23.9 ± 0.9 | [4+2] cycloaddition |
| N#CC1=C[C@H]2N=C[C@@H]1C=C2CN | 20.8 ± 0.9 | [4+2] cycloaddition |

Start: C=C1NOC1(N)NCBr

| product | reaction energy (kcal/mol) | kind |
|---|---|---|
| C=C(NO)/C(N)=N/CBr | -18.9 ± 0.6 |  |
| C=C(NO)C(=N)NCBr | -16.6 ± 0.6 |  |

Start: N#CCCN.O

| product | reaction energy (kcal/mol) | kind |
|---|---|---|
| N=C(O)CCN | -8.5 ± 0.4 | addition |
| NCC/C=N/O | 33.4 ± 0.4 | addition |

Start: C=[N+](C)[O-].N/C=C/C=O

| product | reaction energy (kcal/mol) | kind |
|---|---|---|
| CN1C[C@H](C=O)[C@@H](N)O1 | -25.2 ± 0.6 | [3+2] cycloaddition |
| CN1COC=CC(N)O1 | -11.3 ± 0.6 | [4+3] cycloaddition |
| C[N+]1([O-])COC=CC1N | -3.2 ± 0.6 | [4+2] cycloaddition |
| C[N+](C)([O-])C(C=N)C=O | 6.8 ± 0.6 | addition |

Start: O=C/C=C\F.Oc1ccccc1

| product | reaction energy (kcal/mol) | kind |
|---|---|---|
| O=CC[C@H](F)[C@H]1C=CC=CC1=O | -6.1 ± 0.8 | addition |
| O=C[C@H]1[C@@H](F)[C@H]2C=C[C@@H]1C(O)=C2 | 0.6 ± 0.9 | [4+2] cycloaddition |
| OC1=C[C@H]2OC=C[C@H](F)[C@H]2C=C1 | 1.3 ± 0.9 | [4+2] cycloaddition |
| O=C[C@H](CF)[C@@H]1C=CC=CC1=O | -2.8 ± 0.9 | addition |
| OC1=C[C@H]2C=C[C@@H]1[C@@H](/C=C\F)O2 | 23.4 ± 0.9 | [4+2] cycloaddition |
| Oc1ccc(O/C=C\CF)cc1 | -5.8 ± 0.8 | addition |

Start: NCC(F)F.O=[O+][O-]

| product | reaction energy (kcal/mol) | kind |
|---|---|---|
| [NH2+]=CC(F)F.[O-]OO | 10.0 ± 2.1 | hydrogen transfer between molecules |
| OOONCC(F)F | -15.6 ± 0.6 | addition |
| NCC(F)(F)OOO | -52.0 ± 0.6 | addition |